Calculated reaction path (gas phase, no zero-point energy; ±0.4 kcal/mol)

CCC1=C(CC(C)O)CC1 → C=C(CC)C(=C)CC(C)O (ring opening)

26
reactant, positions in Å
C -0.117 -3.295 0.928
C -0.003 -2.238 -0.169
C 0.600 -0.974 0.334
C 0.161 0.290 0.472
C -1.121 0.974 0.140
C -1.147 1.589 -1.261
C -0.123 2.684 -1.447
O -2.416 2.182 -1.517
C 1.447 0.779 1.112
C 1.959 -0.685 0.943
H 0.858 -3.510 1.363
H -0.769 -2.947 1.728
H -0.523 -4.227 0.537
H 0.608 -2.631 -0.986
H -0.989 -2.027 -0.588
H -1.942 0.253 0.210
H -1.327 1.769 0.861
H -0.958 0.792 -1.989
H -0.246 3.139 -2.427
H -0.259 3.456 -0.689
H 0.887 2.286 -1.369
H -3.091 1.512 -1.393
H 2.012 1.530 0.558
H 1.350 1.107 2.148
H 2.808 -0.797 0.270
H 2.179 -1.199 1.880

26
transition state, 36.7 kcal/mol above the reactant
C -0.177 -3.279 0.379
C 0.237 -2.070 -0.457
C 0.821 -0.962 0.362
C 0.388 0.335 0.523
C -0.993 0.898 0.404
C -1.291 1.529 -0.959
C -0.459 2.759 -1.239
O -2.651 1.947 -1.022
C 1.558 1.059 0.909
C 2.037 -1.031 1.109
H 0.677 -3.674 0.927
H -0.938 -3.001 1.107
H -0.577 -4.074 -0.249
H 0.978 -2.382 -1.200
H -0.619 -1.690 -1.019
H -1.729 0.110 0.584
H -1.146 1.667 1.167
H -1.101 0.781 -1.738
H -0.739 3.183 -2.202
H -0.637 3.509 -0.467
H 0.600 2.514 -1.255
H -3.208 1.192 -0.822
H 2.402 1.082 0.239
H 1.514 1.886 1.617
H 2.880 -1.640 0.783
H 2.007 -0.832 2.168

26
product, -1.8 kcal/mol relative to the reactant
C -0.461 -2.884 0.045
C 0.427 -1.832 -0.616
C 1.162 -0.964 0.384
C 0.729 0.440 0.584
C -0.751 0.748 0.551
C -1.277 1.320 -0.771
C -0.803 2.727 -1.046
O -2.700 1.388 -0.729
C 1.628 1.408 0.802
C 2.166 -1.478 1.105
H 0.135 -3.546 0.671
H -1.216 -2.424 0.681
H -0.972 -3.490 -0.703
H 1.166 -2.335 -1.243
H -0.170 -1.215 -1.286
H -1.316 -0.161 0.774
H -0.993 1.467 1.336
H -0.968 0.673 -1.598
H -1.245 3.088 -1.972
H -1.114 3.387 -0.235
H 0.279 2.761 -1.137
H -3.041 0.510 -0.551
H 2.689 1.202 0.771
H 1.321 2.423 1.010
H 2.504 -2.495 0.942
H 2.658 -0.907 1.877

Changing bonds at start, saddle and product (Å; atoms numbered as listed): C9–C10 1.56, 2.15, 2.95